Lowest calculated barriers found (electronic energies, gas phase; reactants and products apart; closed-shell steps only; ±0.8 kcal/mol)

# O=C1CS[SiH](CCBr)C(=S)O1
* O=C=CS[SiH](CCBr)C(O)=S, reaction energy 18.4 kcal/mol   Ea = 47.0 kcal/mol
* O=C=CS[SiH](CCBr)C(=O)S, reaction energy 19.1 kcal/mol   Ea = 49.0 kcal/mol
* O=C1CS[Si@@]2(CCBr)S[C@H]2O1, reaction energy -11.8 kcal/mol   Ea = 50.2 kcal/mol
* Br.C=C[SiH]1SCC(=O)OC1=S, reaction energy 21.2 kcal/mol   Ea = 59.1 kcal/mol
* O=C(O)CS[Si](=C=S)CCBr, reaction energy 28.1 kcal/mol   Ea = 62.2 kcal/mol
* OC1=CS[SiH](CCBr)C(=S)O1, reaction energy 15.8 kcal/mol   Ea = 68.5 kcal/mol
* O=C1CS[Si@@H](C(O)=S)[C@H]1CBr, reaction energy -4.7 kcal/mol   Ea = 78.6 kcal/mol

# C=C=C(NN)C(=C)Cl
* C=C1CC(Cl)=C1NN, reaction energy -9.9 kcal/mol   Ea = 31.2 kcal/mol
* C#CC(=N)C(=C)Cl.N, reaction energy -9.2 kcal/mol   Ea = 56.2 kcal/mol
* C=C=C=C(C)Cl.N=N, reaction energy 26.2 kcal/mol   Ea = 61.8 kcal/mol
* C#CC(=C=C)NN.Cl, reaction energy 32.0 kcal/mol   Ea = 63.5 kcal/mol
* C#C/C(NN)=C(/C)Cl, reaction energy 0.2 kcal/mol   Ea = 68.8 kcal/mol

# C=C(N)OCF.CCCCCS
* C=C(N)CCCCCS.OCF, reaction energy -1.8 kcal/mol   Ea = 85.2 kcal/mol

# C=C(C)C(=C)C(=C)F
* C=C(C)C1=C(F)CC1, reaction energy 3.6 kcal/mol   Ea = 40.6 kcal/mol